Partners for O=C(O)CC1=CC(=O)OC1=O: lowest computed barriers found (gas phase, no zero-point energy; reactants and products apart; from a machine-learned potential, ±0.7 kcal/mol)

| partner | products | barrier (kcal/mol) | reaction energy (kcal/mol) |
|---|---|---|---|
| formonitrile oxide | O=C(O)C[C@@]12ON=C[C@@H]1C(=O)OC2=O | 11 | -41 |
| hydrogen bromide | O=C(O)CC1=CC(O)(Br)OC1=O | 21 | 0 |
| cyclopentadiene | O=C1C=C(CC(=O)OC2C=CCC2)C(=O)O1 | 30 | -13 |
| hydrogen chloride | O.O=C(Cl)CC1=CC(=O)OC1=O | 34 | 11 |
| water | O=C(O)/C=C(/CC(=O)O)C(=O)O | 38 | -6 |
| 1,3-butadiene | C=CCCOC(=O)CC1=CC(=O)OC1=O | 39 | -12 |